Easiest reactions found, calculated (electronic energies, gas phase; products apart)

Reactant: C=CNCC(=O)CCO
Product: C=CNCC(=C)O.C=O
Reaction energy: 136 ± 3 kJ/mol
Barrier: 182 ± 3 kJ/mol

Reactant: C=CNCC(=O)CCO
Product: C/C=[NH+]\C=C(/[O-])CCO
Reaction energy: 45 ± 3 kJ/mol
Barrier: 195 ± 3 kJ/mol

Reactant: C=CNCC(=O)CCO
Product: C=CNCC1(O)CCO1
Reaction energy: 59 ± 3 kJ/mol
Barrier: 236 ± 3 kJ/mol

Reactant: C=CNCC(=O)CCO
Product: C=CNC/C(O)=C/CO
Reaction energy: 49 ± 3 kJ/mol
Barrier: 246 ± 3 kJ/mol

Reactant: C=CNCC(=O)CCO
Product: OCCC1(O)CC=NC1
Reaction energy: -28 ± 3 kJ/mol
Barrier: 281 ± 9 kJ/mol

Reactant: C=CNCC(=O)CCO
Product: C/C=N/CC(=O)CCO
Reaction energy: -11 ± 3 kJ/mol
Barrier: 290 ± 3 kJ/mol

Reactant: C=CNCC(=O)CCO
Product: C=C.N=CC(=O)CCO
Reaction energy: 92 ± 3 kJ/mol
Barrier: 321 ± 3 kJ/mol